Computed reactant, transition state and product (electronic energies, gas phase; machine-learned potential, ±0.5 kcal/mol)

CC(=N)C(F)(F)F → C=C(N)C(F)(F)F ([1,3] hydrogen shift)

Reactant (Å):
C -0.0 -0.3 0.4
C -0.1 1.2 0.7
N -0.2 -1.2 1.3
C 0.3 -0.6 -1.1
F -0.6 0.0 -1.9
F 1.5 -0.1 -1.4
F 0.3 -1.9 -1.3
H -0.9 1.7 0.2
H 0.8 1.7 0.5
H -0.3 1.3 1.8
H -0.1 -2.1 0.8

Transition state (Å), 71.2 kcal/mol above it:
C -0.1 -0.0 0.2
C 0.7 1.0 0.8
N -1.2 -0.2 1.0
C 0.2 -0.8 -1.0
F 1.4 -1.3 -1.0
F -0.7 -1.8 -1.2
F 0.1 -0.1 -2.1
H 1.8 1.0 0.7
H 0.3 2.0 0.7
H -0.5 0.7 1.7
H -2.0 -0.6 0.6

Product (Å), at 2.9 kcal/mol:
C -0.0 0.1 0.2
C 1.0 0.7 0.9
N -1.4 0.3 0.5
C 0.2 -0.9 -0.9
F 1.5 -0.9 -1.3
F -0.1 -2.1 -0.5
F -0.5 -0.5 -2.0
H 2.0 0.4 0.7
H 0.8 1.4 1.7
H -1.6 1.0 1.2
H -2.0 0.3 -0.3

Changing bonds at start, saddle and product (Å; atoms numbered as listed): C2–H10 1.08, 1.54, 2.60; N3–H10 2.53, 1.31, 1.01